Easiest reactions found, calculated (gas phase, no zero-point energy; relative to separate molecules; ±0.8 kcal/mol)

Reactions of C1=CCC=C1.[SiH3]c1ccc[nH]1
→ C1=CC([SiH2]c2ccc[nH]2)CC1: ΔE -27.4 kcal/mol, barrier 29.3 kcal/mol
→ [SiH3][C@]12NC=C[C@H]1[C@H]1C=C[C@@H]2C1: ΔE +0.6 kcal/mol, barrier 30.4 kcal/mol
→ [SiH3]C1=CCC(C2C=CC=C2)N1: ΔE +0.7 kcal/mol, barrier 39.0 kcal/mol
→ [SiH3]c1ccc(C2C=CCC2)[nH]1: ΔE -22.4 kcal/mol, barrier 40.1 kcal/mol

---

Reactions of C1=CCC=C1.OB(O)c1ccc[nH]1
→ OB(O)c1cc(C2C=CCC2)c[nH]1: ΔE -20.0 kcal/mol, barrier 47.5 kcal/mol
→ OB(O)C1=NC=C[C@H]1[C@@H]1C=CCC1: ΔE -0.7 kcal/mol, barrier 48.0 kcal/mol